Calculated relative energies of isomers, kcal/mol (gas phase, no zero-point energy; best shapes found; ±0.3 kcal/mol)

C=C=C1CCC(C)C1  0.0
C=CC(=C)C/C=C/C  2.6
C=C1[C@@H]2C[C@H](C)C[C@H]12  8.2